Easiest reactions found, calculated (gas phase, electronic energies; products apart; machine-learned potential)

reaction, barrier, reaction energy (kcal/mol)
Cc1noc(=O)c(=O)s1>>Cc1noc(=O)s1.[C-]#[O+],41.8 ± 0.6,-15.6 ± 0.6
Cc1noc(=O)c(=O)s1>>CC1=NC(=O)S1.O=C=O,46.4 ± 2.1,-47.2 ± 0.6